Computed reactions and their energies (gas phase, electronic energies; products apart; from a machine-learned potential, ±0.5 kcal/mol)

CN(C)CCC#N
- C=CC#N.CNC: ΔE = 21 kcal/mol
- CN(C)CC=C=N: ΔE = 26 kcal/mol
- CN1CCC(=N)C1: ΔE = -1 kcal/mol
- CN(C)C1CC1=N: ΔE = 38 kcal/mol